Loss of hydrogen sulfide, calculated (electronic energies, gas phase; products apart; closed-shell steps only; from a machine-learned potential)

(barrier, reaction energy; eV)
C=C(C)C(N)(S)CCF>>C=C(C)C(=N)CCF.S  1.63 ± 0.03  +0.50 ± 0.03
C=C(O)C(S)NOCO>>C=C(O)/C=N/OCO.S  1.70 ± 0.03  +0.10 ± 0.03
O=NCC(S)S>>O=NCC=S.S  1.98 ± 0.02  +0.86 ± 0.02
CN(O)[C@@H](N)C[C@](C)(O)S>>CC(=O)CC(N)N(C)O.S  2.01 ± 0.03  +0.52 ± 0.03
C[C@@](F)(CN)CC[C@H](O)S>>CC(F)(CN)CCC=O.S  2.04 ± 0.03  +0.49 ± 0.03
CC(C)[C@@](C)(S)[C@H](C)N>>C=C(C(C)C)C(C)N.S  2.61 ± 0.03  +0.84 ± 0.03
C[C@@](F)(CN)CC[C@H](O)S>>CC(F)(CN)C/C=C/O.S  2.65 ± 0.03  +0.92 ± 0.03
SPC1=CC1>>P=C1C=C1.S  2.81 ± 0.09  +1.40 ± 0.02
CSCC(C)(S)CCO>>C=C(CCO)CSC.S  2.95 ± 0.03  +0.87 ± 0.03
CSCC(C)(S)CCO>>CSC/C(C)=C/CO.S  3.05 ± 0.03  +0.84 ± 0.03
CS[C@@](O)(C=O)[C@H](C)CS>>C=C(C)C(O)(C=O)SC.S  3.41 ± 0.03  +0.84 ± 0.03
CC(/C=C/S)CCN>>C#CC(C)CCN.S  3.82 ± 0.03  +1.41 ± 0.02